Calculated reactions (gas phase, no zero-point energy)

reaction, barrier (kJ/mol)
C[C@H]1OCO[C@]1(Br)[C@H](N)O -> C[C@H]1OCO[C@]1(Br)C=O.N | 160 ± 3
C[C@H]1OCO[C@]1(Br)[C@H](N)O -> C[C@H]1OCO[C@]1(Br)C=N.O | 267 ± 3
C[C@H]1OCO[C@]1(Br)[C@H](N)O -> CC(OCO)/C(Br)=C(\N)O | 349 ± 3
C[C@H]1OCO[C@]1(Br)[C@H](N)O -> C/C(OCO)=C(/Br)C(N)O | 384 ± 3
COC[NH2+]C1CS1 -> COC/[NH+]=C/CS | 133 ± 2
COC[NH2+]C1CS1 -> C=C(S)[NH2+]COC | 258 ± 9
CCN(S)S[SiH3] -> CCNS.[SiH2]=S | 189 ± 2
CCN(S)S[SiH3] -> CCN(S)[SiH2]S | 196 ± 9
CCN(S)S[SiH3] -> CCN=S.[SiH3]S | 213 ± 9